[1,5] hydrogen shift: 15 computed examples (gas phase, electronic energies; closed-shell steps only)

barrier, reaction energy in kcal/mol
O=C=C=C1CCO1 | OC#CC1=CCO1 | 84.2 ± 0.3 | 33.7 ± 0.3
CCC(=C\Cl)/N=C\N | CC/C(CCl)=N/C=N | 30.6 ± 0.6 | 3.1 ± 0.6
C=C(C#CNN)CC(C)(N)O | CC(=C=C=NN)CC(C)(N)O | 63.3 ± 0.8 | -4.5 ± 0.8
C#CC1=CC(C)C1=C | C#CC1=C(C)C(C)=C1 | 82.7 ± 0.3 | 27.1 ± 0.3
C=C1CCC2=C1N=NC2 | CC1=C2N=NCC2=CC1 | 75.0 ± 0.7 | -0.5 ± 0.6
C=C=C(S)C(C)=O | C#C/C(S)=C(/C)O | 47.6 ± 0.5 | 9.6 ± 0.5
CCS/C(=C/N)C(=C=O)CO | CCS/C(C=N)=C(/C=O)CO | 43.6 ± 0.8 | 1.0 ± 0.8
C=C1N=C(CNS)CS1 | C=C1[NH+]=C(CN[S-])CS1 | 40.5 ± 2.1 | 30.3 ± 0.6
C=C(/C=C/C)CF | C=C/C=C(\C)CF | 73.5 ± 0.5 | -0.2 ± 0.5
CC1CN=C(Cl)C(Cl)=N1 | CC1C=NC(Cl)=C(Cl)N1 | 50.1 ± 0.7 | 5.8 ± 0.6
C=C=C=C(C)/N=C/Br | C=C(C#CC)/N=C/Br | 58.2 ± 0.6 | -10.9 ± 0.6
C=C1N[SiH2]C/C1=C(\C)F | C=C(F)C1=C(C)N[SiH2]C1 | 65.4 ± 0.6 | -2.8 ± 0.6
C=N/C(C)=C(\C)C=O | C=NC(=C)/C(C)=C\O | 32.4 ± 0.6 | 4.6 ± 0.6
C=C1CC(=O)C/C1=C/C | C=CC1=C(C)CC(=O)C1 | 35.4 ± 0.4 | -6.3 ± 0.4
C[BH-](C)[NH+]=C=NCN(C)C | C=[N+](C)C/N=C/N[BH-](C)C | 28.5 ± 0.7 | 17.5 ± 0.7